Computed reactions, easiest found (gas phase, electronic energies; products apart; from a machine-learned potential, ±0.5 kcal/mol)

From C=C(N)NC(C)=O

| product | barrier (kcal/mol) | reaction energy (kcal/mol) |
|---|---|---|
| C=C(N)/N=C(\C)O | 45.5 | 11.1 |
| C=C([NH3+])/N=C(/C)[O-] | 48.4 | 38.5 |
| C=C=N.CC(=N)O | 48.6 | 38.4 |
| CC(=N)NC(C)=O | 62.3 | -7.1 |
| C=C=O.CC(=N)N | 65.4 | 28.8 |
| CC1(O)CC(=N)N1 | 65.9 | 16.3 |
| C=C(N)NC(=C)O | 69.2 | 24.4 |
| C.C=C(N)N=C=O | 86.6 | 17.0 |